Computed activation energies (gas phase, no zero-point energy; relative to separate molecules)

reactant: C=CC(C=[O:2])=[C:1]=C
product: C=CC1=C[O:2][C:1]1=C
bonds: formed C1–O2
barrier: 42.1 ± 0.3 kcal/mol

reactant: C=CC(=C=[CH2:1])C=[O:2]
product: C=C/C(C#[CH:1])=C/[OH:2]
bonds: broken C1–H3; formed O2–H3
barrier: 44.6 ± 0.3 kcal/mol

reactant: O=CC(=C=[CH2:1])C=[CH2:2]
product: O=C/C(C#[CH:1])=C/[CH3:2]
bonds: broken C1–H3; formed C2–H3
barrier: 48.8 ± 0.3 kcal/mol

reactant: C=CC(=[C:1]=C)[CH:2]=O
product: C=CC([CH:1]=C)=[C:2]=O
bonds: broken C2–H3; formed C1–H3
barrier: 55.2 ± 0.3 kcal/mol

reactant: O=CC(C=[CH2:3])=[C:2]=[CH2:1]
product: O=CC1=C[CH2:3][CH:1]=[CH:2]1
bonds: broken C1–H4; formed C1–C3, C2–H4
barrier: 64.1 ± 0.3 kcal/mol

reactant: CC(N)(Cl)[CH:1]=[NH:2].NC(=O)C(=[O:3])[OH:4]
product: C[C@](N)(Cl)[C@H:1]([NH2:2])[O:3]C(C(N)=O)=[O:4]
bonds: broken O4–H5; formed C1–O3, N2–H5
barrier: 16.9 ± 0.8 kcal/mol